Addition, calculated barrier and reaction energy (electronic energies, gas phase; relative to separate molecules; closed-shell steps only; from a machine-learned potential, ±3 kJ/mol)

(barrier, reaction energy; kJ/mol)
- N=C/C=N\O.OC(O)CS → N=C[C@H](NO)O[C@H](O)CS: 236, -6
- C=C(N)CO.C=CCC=C=O → N=C(CO)CCCCC=C=O: 133, -118
- C=NOC(=C)C.CNC1N=N1 → C=NOC(C)CN1N=C1NC: 165, -51
- N/C=C(\O)CN.S=C/C=C\Cl → NCC(=O)[C@H](N)[C@H](Cl)CC=S: 117, -114
- F[C@]12C[C@H]1C=N2.NCC(F)[SiH3] → NC[C@@H](F)[SiH2]N1C[C@@H]2C[C@@]21F: 158, -209
- C=CCNCl.CC1NCN1N → C[C@H]1NCN1N[C@H](C)CNCl: 234, -89
- FC1=CCC1S.N/C=C(\Cl)Br → N[C@H](S[C@@H]1CC=C1F)[C@H](Cl)Br: 146, -83
- CCPC(C)=O.[SiH3]C/C=C/S → CCP[C@](C)(O)[C@@H](S)/C=C/[SiH3]: 140, -34
- CN1C=CCO1.S=C1CCSN1 → CN1CC(SC2=CCSN2)CO1: 152, -36
- ClC1C=CNO1.NNSCCl → ClCSNN[C@H]1C[C@@H](Cl)ON1: 256, -78
- C#C/C=C/N.O=NC1=NC1 → [NH2+]=CC=C=CN1C/C1=N\[O-]: 37, 3
- BrCC1=CSC1.C=NCC(=C)O → C=NCC(=C)O[C@H]1SC[C@@H]1CBr: 199, -74